Easiest reactions found, calculated (electronic energies, gas phase; reactants and products apart; closed-shell steps only; ±0.03 eV)

CCCC(Cl)(C=O)S/C=C/O

| product | reaction energy (eV) | barrier (eV) |
|---|---|---|
| CCC/C(Cl)=C\OC(O)C=S | 0.59 | 1.55 |
| CC/C=C(\Cl)C=O.OCC=S | 0.89 | 2.01 |
| CC/C=C(\C=O)S/C=C/O.Cl | 0.70 | 2.03 |
| CC/C=C(/Cl)C=O.OCC=S | 1.02 | 2.13 |
| CCCC(Cl)(C=O)SCC=O | -0.28 | 2.76 |
| CCCC(Cl)=C=O.OCC=S | 1.29 | 2.85 |

CC(C)(O)C(=S)CS

| product | reaction energy (eV) | barrier (eV) |
|---|---|---|
| CC(C)(O)C1(S)CS1 | -0.01 | 1.62 |
| CC(C)(O)/C(S)=C\S | 0.23 | 2.58 |
| C=C(C)O.S=CCS | 1.13 | 3.01 |
| C=C(C)C(=S)CS.O | 0.61 | 3.23 |
| C.CC(=O)C(=S)CS | 0.46 | 3.92 |
| CC(C)=O.S=CCS | 0.65 | 3.94 |

CC=C=NC(=S)C(C)F

| product | reaction energy (eV) | barrier (eV) |
|---|---|---|
| C[C@H](C#N)S[C][C@@H](C)F | 0.85 | 1.49 |
| C/C=C\N=C=S.C=CF | 0.04 | 2.11 |
| CC(F)=C=S.CCC#N | 0.35 | 2.46 |

C[C@@H](N)[C@H](CC=S)[C@@H](C)Br

| product | reaction energy (eV) | barrier (eV) |
|---|---|---|
| C/C(N)=C\C(C)Br.C=CS | 0.75 | 2.11 |
| Br.C=C[C@@H](CC=S)[C@@H](C)N | 1.00 | 2.14 |
| C[C@@H](Br)[C@H]1CCSN[C@@H]1C | -0.49 | 2.55 |
| C[C@@H](N)[C@H](/C=C/S)[C@@H](C)Br | -0.02 | 2.71 |
| CC(Br)CCC=S.CC=N | 0.74 | 4.36 |

C#CN/C=N/C.SC[SiH2]Cl

| product | reaction energy (eV) | barrier (eV) |
|---|---|---|
| C/N=C/N[C]C[SiH](Cl)CS | -0.59 | 1.07 |

CC(=C=CCO)C(C)(S)ON

| product | reaction energy (eV) | barrier (eV) |
|---|---|---|
| C/C(S)=C(C)\C=C/CO.N=O | 0.62 | 1.89 |
| C#C[C@@H](C)[C@@](C)(S)ON.C=O | 0.95 | 2.05 |
| C/C(=C\CC=O)C(C)(S)ON | -0.92 | 2.45 |
| CC(=S)C(C)=C=CCO.NO | 0.40 | 2.52 |
| C/C(S)=C(\C)C#CCO.NO | 0.62 | 2.95 |